Easiest reactions found, calculated (gas phase, electronic energies; relative to separate molecules; products apart, ions in contact; closed-shell steps only; from a machine-learned potential)

**FC1(N=C=S)CCO1**
- FC(=S)/N=C1\CCO1: barrier 42.1 ± 0.6 kcal/mol, ΔE = 6.1 ± 0.6 kcal/mol
- FC1=NC(=S)OCC1: barrier 44.7 ± 0.6 kcal/mol, ΔE = -7.0 ± 0.6 kcal/mol
- FC1=CCO1.N#CS: barrier 50.0 ± 0.6 kcal/mol, ΔE = 42.6 ± 0.6 kcal/mol
- C=C.O=C(F)N=C=S: barrier 56.8 ± 0.6 kcal/mol, ΔE = 1.6 ± 0.6 kcal/mol
- O=CC/C(F)=N\C=S: barrier 60.5 ± 0.6 kcal/mol, ΔE = 3.3 ± 0.6 kcal/mol


**CP1NCCNC1(C)Cl**
- CC1=P(C)=[NH+]CCN1.[Cl-]: barrier 15.8 ± 0.6 kcal/mol, ΔE = 7.0 ± 0.6 kcal/mol
- C=CNP(C)C(C)(N)Cl: barrier 77.8 ± 0.6 kcal/mol, ΔE = 7.3 ± 0.6 kcal/mol
- CPC(C)(Cl)NCC=N: barrier 85.8 ± 2.1 kcal/mol, ΔE = 22.6 ± 0.6 kcal/mol


**CON(C=C(C)C)CO**
- C=O.CC(C)/C=N/CO: barrier 26.5 ± 0.6 kcal/mol, ΔE = -21.2 ± 0.6 kcal/mol
- COC(C)(C)/C=N/CO: barrier 39.7 ± 2.1 kcal/mol, ΔE = -32.9 ± 0.6 kcal/mol
- C=O.CO/N=C/C(C)C: barrier 39.7 ± 0.6 kcal/mol, ΔE = 9.4 ± 0.6 kcal/mol
- C=C(C)/C=N/CO.CO: barrier 41.2 ± 2.1 kcal/mol, ΔE = -18.7 ± 0.6 kcal/mol


**F[B-](F)(F)/[O+]=C/c1ccc(Cl)cc1**
- F[B-](F)(F)[O+]1C=C2C=CC(Cl)=CC21: barrier 68.5 ± 0.9 kcal/mol, ΔE = 64.2 ± 0.9 kcal/mol


**CB(S)CF.CC(O)C#CCl**
- C.CC(C#CCl)OB(S)CF: barrier 38.5 ± 0.8 kcal/mol, ΔE = -29.0 ± 0.8 kcal/mol


**C1C2SP12.CCCOBr**
- Br.CCCOP1C=CS1: barrier 18.3 ± 2.1 kcal/mol, ΔE = -53.8 ± 0.6 kcal/mol


**CNC/C=C/Cl.NC1C=C(Cl)C1**
- CNC[C@H](CCl)[C@H]1C(Cl)=C[C@H]1N: barrier 35.1 ± 0.8 kcal/mol, ΔE = -26.5 ± 0.8 kcal/mol
- CNC[C@H](CCl)[C@]1(Cl)C=C(N)C1: barrier 38.4 ± 0.8 kcal/mol, ΔE = -32.1 ± 0.8 kcal/mol


**CC(C)/C(O)=C(\F)CN**
- C=C(F)C(=O)C(C)C.N: barrier 31.7 ± 0.6 kcal/mol, ΔE = 4.9 ± 0.6 kcal/mol
- CC(C)C(=O)C(F)CN: barrier 64.9 ± 0.6 kcal/mol, ΔE = -9.0 ± 0.6 kcal/mol
- CC(C)C(O)=C=CN.F: barrier 80.9 ± 0.6 kcal/mol, ΔE = 23.9 ± 0.6 kcal/mol
- CC(C)=C=C(F)CN.O: barrier 91.0 ± 0.6 kcal/mol, ΔE = 28.9 ± 0.6 kcal/mol


**C/N=C1/S[C@H](C)[C@H]1C**
- C/C=C/C.CN=C=S: barrier 54.0 ± 0.6 kcal/mol, ΔE = 10.6 ± 0.6 kcal/mol


**O=C1NCPC12CCO2**
- O=C1NCP=C1CCO: barrier 44.9 ± 0.6 kcal/mol, ΔE = -21.6 ± 0.6 kcal/mol
- OC1=NCPC12CCO2: barrier 50.0 ± 0.6 kcal/mol, ΔE = 10.4 ± 0.6 kcal/mol
- C=C1PCNC1=O.C=O: barrier 54.0 ± 2.1 kcal/mol, ΔE = 7.8 ± 0.7 kcal/mol
- C=C.O=C1NCPC1=O: barrier 60.2 ± 2.1 kcal/mol, ΔE = 11.2 ± 0.7 kcal/mol
- CCOC1=PCNC1=O: barrier 74.4 ± 0.6 kcal/mol, ΔE = -14.2 ± 0.6 kcal/mol
- O[C@]12NCP1[C@]21CCO1: barrier 81.9 ± 0.6 kcal/mol, ΔE = 38.3 ± 0.6 kcal/mol


**CC(C)(N)NC(S)=C=NPS**
- CC(C)(N)NC(=S)/C=N/PS: barrier 28.2 ± 0.9 kcal/mol, ΔE = -33.1 ± 0.8 kcal/mol
- CC(C)(N)[NH2+]C([S-])=C=NPS: barrier 32.2 ± 0.8 kcal/mol, ΔE = 13.6 ± 0.8 kcal/mol


**C=C(CC)N(C)NC**
- C=N.CC/C(C)=N/C: barrier 46.7 ± 0.8 kcal/mol, ΔE = -7.5 ± 0.6 kcal/mol